Isomers by computed energy, kJ/mol (electronic energies, gas phase; best shapes found; ±1.8 kJ/mol)

C[C@@H]1CCO[C@H]1C  0
C=COCCCC  72
CC[C@@H]1CO[C@H]1C  77

---

C[C@@H](Cl)C[C@@]1(C)CS1  0
C=C(CS)CC(C)Cl  24
C=C(CS)CCCCl  34